Partners for O=C(Cl)C[N+](=O)[O-]: lowest calculated barriers found (gas phase, electronic energies; reactants and products apart; closed-shell steps only; machine-learned potential, ±2 kJ/mol)

barrier and reaction energy in kJ/mol
hydrogen bromide → Cl.O=C(Br)C[N+](=O)[O-]   119   -5
silane → O=[N+]([O-])CC(Cl)O[SiH3]   144   -165
methanethiol → CSON(O)CC(=O)Cl   147   +21
hydrogen sulfide → O=C(Cl)/C=[N+](/[O-])O.S   149   +22
water → Cl.O=C(CO)[N+](=O)[O-]   253   +47